Lowest calculated barriers found (gas phase, no zero-point energy; relative to separate molecules; from a machine-learned potential, ±0.9 kcal/mol)

{"reactant": "Oc1ccccc1.[SiH3]c1ccc[nH]1", "reactions_kcal_mol": [{"product": "O=C1C=CC=C[C@H]1[C@H]1CC=C([SiH3])N1", "barrier": 41.3, "reaction_energy": 18.3, "type": "addition"}, {"product": "O=C1C=CC=C[C@H]1[C@@]1([SiH3])CC=CN1", "barrier": 42.3, "reaction_energy": 23.5, "type": "addition"}, {"product": "OC1=CC([SiH2]c2ccc[nH]2)C=CC1", "barrier": 45.3, "reaction_energy": 0.6, "type": "addition"}, {"product": "OC1=C[C@H]2C=C[C@@H]1[C@@H]1C=C([SiH3])N[C@H]21", "barrier": 49.3, "reaction_energy": 24.7, "type": "[4+2] cycloaddition"}, {"product": "OC1=C[C@H]([C@@H]2C=NC([SiH3])=C2)CC=C1", "barrier": 58.8, "reaction_energy": 28.3, "type": "addition"}, {"product": "OC1=CC=CC[C@H]1[C@H]1C=CN=C1[SiH3]", "barrier": 61.9, "reaction_energy": 28.2, "type": "addition"}]}


{"reactant": "FC(F)(F)Oc1ccc[nH]1.Oc1ccccc1", "reactions_kcal_mol": [{"product": "O=C1C=CC=C[C@H]1[C@@H]1CC=C(OC(F)(F)F)N1", "barrier": 36.7, "reaction_energy": 14.6, "type": "addition"}, {"product": "O=C1C=CC=C[C@H]1[C@H]1CC=C(OC(F)(F)F)N1", "barrier": 41.0, "reaction_energy": 15.7, "type": "addition"}]}